Lowest calculated barriers found (gas phase, electronic energies; products apart; closed-shell steps only; machine-learned potential)

Start: COP(C)C(C)N

| product | barrier (kcal/mol) | reaction energy (kcal/mol) |
|---|---|---|
| CNC(C)P(C)O | 69 ± 1 | -7 ± 1 |
| C=CP(C)OC.N | 71 ± 1 | 15 ± 1 |
| C.COP(C)C=N | 81 ± 2 | 18 ± 1 |
| C=O.CPC(C)N | 83 ± 1 | 31 ± 1 |
| CCC(N)P(C)O | 104 ± 2 | -12 ± 1 |